Loss of formaldehyde: 15 computed examples (gas phase, electronic energies; products apart; closed-shell steps only; from a machine-learned potential)

(reaction energy; kcal/mol)
C=C(OCO)C(N)=O>>C=O.CC(=O)C(N)=O  4.3 ± 0.6
C#CC1=C(OCO)C1>>C#CC1CC1=O.C=O  0.3 ± 0.3
COC(C)(/C=C/N)CO>>C/C(=C/CN)CO.C=O  19.2 ± 0.6
COC(C)=C=C(C)Br>>C=O.CC#CC(C)Br  14.9 ± 0.6
C#CC1=C(OCO)C1>>C#CC1=C(O)C1.C=O  17.3 ± 0.3
O=CC1CSBN1>>B1NC=CS1.C=O  16.4 ± 0.5
C=C/C=N\C(C)(C=O)CSC>>C=C=C/N=C(\C)CSC.C=O  36.1 ± 0.8
COCC[C@@](C)(C=O)[C@H](C)Br>>C=O.COCC/C(C)=C(/C)Br  30.1 ± 0.8
C=C(NC)C(C)C=O>>C=CC(=C)NC.C=O  30.3 ± 0.6
COCC[C@@](C)(C=O)[C@H](C)Br>>C=O.CC[C@@](C)(C=O)[C@H](C)Br  8.3 ± 0.8
C/C(N)=C(\C)CC(C)CO>>C=O.CCC/C(C)=C(/C)N  19.6 ± 0.7
CCCC(C=N)CCO>>C=O.CCCC(C)C=N  18.6 ± 0.6
CC(/C=C/Cl)CCO>>C=O.CC(C)/C=C/Cl  18.9 ± 0.6
CN/N=C(\S)CCO>>C=O.CN/N=C(/C)S  20.5 ± 0.6
CC[C@@]1(CO)C[C@@H](C)O1>>C=O.CC[C@H]1C[C@@H](C)O1  24.5 ± 0.4